Addition: 15 computed examples (gas phase, electronic energies; relative to separate molecules; closed-shell steps only; machine-learned potential)

barrier, reaction energy in kJ/mol
CC#CCSS.OC(F)F → C/C(=C\CSS)OC(F)F: 211 ± 3, -105 ± 3
CN1C=NOC1.O/N=C\S → CN1CON(C(S)N=O)C1: 214 ± 3, 79 ± 3
BrC1CCN=N1.NC1=C(N)CC1 → N=C1CC[C@@]1(N)N1NCC[C@H]1Br: 103 ± 4, -85 ± 4
BCN/C=C/O.CPC(=O)CF → BC/N=C\[C@@H](O)[C@@](O)(CF)PC: 122 ± 4, -67 ± 4
C=C=NSC=O.CPC(C)CF → C=C(N=S=C[O-])[PH+](C)C(C)CF: 57 ± 4, -20 ± 4
C1CNSC1.CC(=O)C(C)=O → CC(=O)C(C)(O)N1CCCS1: 117 ± 3, -64 ± 3
CN1C=NOC1.O/N=C\S → CN1CONC1O/N=C\S: 122 ± 3, -17 ± 3
C/C(O)=C(\C)F.S=CC1C=CC1 → CC(=O)[C@@](C)(F)[C@@H]1CC[C@H]1C=S: 113 ± 4, -180 ± 4
BNC(=C)C.CC(Br)=C=N → BNC(C)(C)C(C)(Br)C#N: 75 ± 3, -199 ± 3
C=C(C=O)CP.CSC(C)[SiH3] → CS[C@@H]([SiH3])CC[C@@H](C=O)CP: 344 ± 3, -71 ± 3
CC#CSCS.OC1=CSBO1 → C=C=C(SCS)[C@@H]1SBO[C@H]1O: 186 ± 4, -62 ± 4
C=C(N)C1=NC1.O=C=C[SiH3] → N/C(C[SiH2]C=C=O)=C1\CN1: 149 ± 3, -94 ± 3
C=CN1N2CN12.C=NC1=NSC=C1 → C=C(N1SC=C/C1=N/C)N1N2CN21: 233 ± 9, 6 ± 4
CC1BN(C)C1.CC1NCN1P → CC1CN(C)[BH-]1[NH+]1CN(P)C1C: 7 ± 4, -36 ± 4
C#CCC(C)S.CP1NCC1O → C=C(C[C@@H](C)S)CP1NC[C@H]1O: 335 ± 9, -142 ± 4